Easiest reactions found, calculated (electronic energies, gas phase; products apart; closed-shell steps only; from a machine-learned potential)

C=N[C@@H]1CC[C@@H]1F

| product | barrier (kcal/mol) | reaction energy (kcal/mol) | kind |
|---|---|---|---|
| C=CC(F)/C=N\C | 60 ± 2 | +1 ± 1 |  |
| C=NC1C=CC1.F | 67 ± 1 | +19 ± 1 | loss of hydrogen fluoride |
| C=NC(=C)C(C)F | 84 ± 2 | -7 ± 1 |  |

* * *

C=C(ON(C)CN)SC=N

| product | barrier (kcal/mol) | reaction energy (kcal/mol) | kind |
|---|---|---|---|
| C/N=C/N.CC(=O)SC=N | 23 ± 1 | -48 ± 1 |  |
| C=NCN.CC(=O)SC=N | 24 ± 1 | -36 ± 1 |  |
| C/N=C\N.CC(=O)SC=N | 29 ± 1 | -46 ± 1 |  |
| C=C(S)ON(C)CN.[C-]#[NH+] | 62 ± 1 | +26 ± 1 |  |